Lowest calculated barriers found (gas phase, electronic energies; reactants and products apart; closed-shell steps only; ±3 kJ/mol)

{
  "reactant": "CP(C)C.Cl[SiH2]C1CCC1",
  "reactions_kj_mol": [
    {
      "product": "C.CP(C)[SiH](Cl)C1CCC1",
      "barrier": 337,
      "reaction_energy": -49
    },
    {
      "product": "C.CP(C)[C@H]1C[C@H]([SiH2]Cl)C1",
      "barrier": 465,
      "reaction_energy": -13
    }
  ]
}